Calculated reaction energies (gas phase, electronic energies; reactants and products apart; closed-shell steps only; machine-learned potential)

{"reactant": "C[C@@H]1OCC[C@@H](CCl)O1", "reactions_kj_mol": [{"product": "C=C1CCOC(C)O1.Cl", "reaction_energy": 60, "error": 3, "type": "loss of hydrogen chloride"}, {"product": "C=COCCC(O)CCl", "reaction_energy": 64, "error": 3}, {"product": "CC(O)OCC/C=C/Cl", "reaction_energy": 49, "error": 3}, {"product": "C=C[C@@H](CCl)O[C@H](C)O", "reaction_energy": 49, "error": 3}, {"product": "CC(O)OC/C=C/CCl", "reaction_energy": 52, "error": 3}, {"product": "CCC(CCl)OC(C)=O", "reaction_energy": -79, "error": 3}, {"product": "ClCC1CCOCCO1", "reaction_energy": 52, "error": 3}]}

{"reactant": "CSSCC(=O)CO", "reactions_kj_mol": [{"product": "CSSCC1(O)CO1", "reaction_energy": 83, "error": 2}, {"product": "CS.O=C(C=S)CO", "reaction_energy": 129, "error": 2, "type": "loss of methanethiol"}, {"product": "C=S.CSC(=O)CO", "reaction_energy": 108, "error": 2}, {"product": "CSS/C=C(\\O)CO", "reaction_energy": 30, "error": 2, "type": "[1,3] hydrogen shift"}, {"product": "C=S.O=C(CO)CS", "reaction_energy": 137, "error": 2}, {"product": "CSSC/C(O)=C\\O", "reaction_energy": 54, "error": 2, "type": "[1,3] hydrogen shift"}, {"product": "C=O.CSSCC=O", "reaction_energy": 108, "error": 2, "type": "loss of formaldehyde"}]}

{"reactant": "C=CNF.CN1NSC1=O", "reactions_kj_mol": [{"product": "CN1N[S+](F)[C-]1OCC=N", "reaction_energy": -121, "error": 3}, {"product": "CN1NSC1(O)C/C=N/F", "reaction_energy": -33, "error": 3, "type": "addition"}]}

{"reactant": "C/C=C1\\[C@@H](C)CO[C@]1(C)O", "reactions_kj_mol": [{"product": "C/C=C(/C(C)=O)C(C)CO", "reaction_energy": 14, "error": 2}, {"product": "CC[C@]12O[C@@]1(C)OC[C@@H]2C", "reaction_energy": 35, "error": 2}, {"product": "C/C=C\\C(C)COC(C)=O", "reaction_energy": -22, "error": 2}, {"product": "CC/C(=C(/C)O)C(C)C=O", "reaction_energy": 28, "error": 2}]}

{"reactant": "CC/C(O)=C(/N)NSC(C)=O", "reactions_kj_mol": [{"product": "CCC(O)(OC(C)=S)C(=N)N", "reaction_energy": -53, "error": 3, "type": "[3,3] sigmatropic shift"}, {"product": "CCC(O)/C(N)=N/SC(C)=O", "reaction_energy": -45, "error": 3, "type": "[1,3] hydrogen shift"}, {"product": "CC/C(O)=C(/[NH-])[NH2+]SC(C)=O", "reaction_energy": 219, "error": 4, "type": "[1,3] hydrogen shift"}, {"product": "C/C=C(/O)[C@@]1(N)NS[C@H](C)O1", "reaction_energy": 39, "error": 3}, {"product": "C.C=C(O)/C(N)=N/SC(C)=O", "reaction_energy": 17, "error": 3, "type": "loss of methane"}]}

{"reactant": "C#CC(C#CN)(C=O)CC", "reactions_kj_mol": [{"product": "C#C[C@@]1(CC)C(=C=N)[C@@H]1O", "reaction_energy": 47, "error": 3}, {"product": "C=C1C(=C=N)C1(C=O)CC", "reaction_energy": -37, "error": 3}, {"product": "C#CC(=C=CN)C=O.C=C", "reaction_energy": 78, "error": 3, "type": "loss of ethylene"}, {"product": "C#CC(C=O)(C=C=N)CC", "reaction_energy": -54, "error": 3}, {"product": "C#CC1(C=O)C=C(N)CC1", "reaction_energy": -163, "error": 3}]}

{"reactant": "CNC(C)(S)Br.COC12[CH-][S+]1O2", "reactions_kj_mol": [{"product": "CN[C@@](C)(Br)S[C@@]1(OC)CSO1", "reaction_energy": -104, "error": 4}]}

{"reactant": "C=C(C)C(=S)S.N#COC1CO1", "reactions_kj_mol": [{"product": "C=C(C)C(=S)SCC(O)OC#N", "reaction_energy": -183, "error": 4}, {"product": "C=C(C/N=C/OC1CO1)C(=S)S", "reaction_energy": -78, "error": 4, "type": "addition"}, {"product": "C[C@@]1(C(=S)S)CO[C@H](OC#N)C1", "reaction_energy": -207, "error": 4}]}